Calculated relative energies of isomers, kcal/mol (gas phase, electronic energies; best shapes found)

Fc1ccc(-n2cccc2)cc1 < Fc1ccc(C2C=CC=N2)cc1 < C=C=C/C=N/c1ccc(F)cc1
0.0, 12.2 ± 0.8, 42.5 ± 0.8

---

CC(=O)n1cccc1 < O=CCn1cccc1 < O=CCC1C=CC=N1 < c1ccn(C2CO2)c1 < C1=C[C@@H]([C@@H]2CO2)N=C1
0.0, 19.2 ± 0.6, 27.6 ± 0.6, 39.1 ± 0.6, 50.5 ± 0.6

---

C/N=C/CC(C)=O < C=C(C)O/C=N/C < C=C1CC(NC)O1 < C=NC1OC1(C)C
0.0, 13.6 ± 0.5, 20.2 ± 0.5, 20.3 ± 0.5

---

CN/C(C)=C1\CC=N1 < C=C(NC)C1=NC1C < C=CN=C=C(C)NC < C/C=N\[C]/C(C)=N/C
0.0, 5.5 ± 0.6, 7.5 ± 0.6, 18.6 ± 0.6

---

CC1(CF)SC1=O < CC(=O)C(=S)CF < CC1(CF)OC1=S
0.0, 0.8 ± 0.5, 16.1 ± 0.5

---

CC(O)(O)c1ccco1 < C[C@@]1(O)O[C@]12CC=CO2 < C[C@@]1(O)O[C@]12C=CCO2 < OC1(O)CC12C=CCO2
0.0, 23.8 ± 0.4, 25.7 ± 0.4, 35.0 ± 0.4

---

C=CC(=O)CC(=O)NO < O=C1CCO/C(=N/O)C1 < O/N=C1\C=C(O)CCO1 < C=CC(=O)C/C(O)=N\O < O/N=C1\CC(O)=CCO1 < O=C1CCO/C(=[NH+]/[O-])C1 < O=N[C@@]12C[C@]1(O)CCO2
0.0, 2.5 ± 0.6, 4.7 ± 0.6, 8.0 ± 0.6, 11.2 ± 0.6, 14.7 ± 0.6, 43.2 ± 0.6

---

CCC(C)(COC=O)OCO < C[C@H]1CO[C@H](O)C[C@H]1OCO < C[C@@]1(OCO)CC[C@@H](O)OC1 < CC(CO)(CCC=O)OCO
0.0, 2.0 ± 0.4, 2.5 ± 0.4, 13.1 ± 0.4

---

CC(O)(O)C(C)(C)CBr < CC(C)(C)C(O)(O)CBr < CC(C)(C)CC(O)(O)Br
0.0, 1.1 ± 0.6, 2.2 ± 0.6

---

C/C=C(\O)COCC < C/C=C(/CO)OCC < CCOC1(CC)CO1
0.0, 5.3 ± 0.3, 10.8 ± 0.3